Easiest reactions found, calculated (gas phase, no zero-point energy; products apart; machine-learned potential, ±0.6 kcal/mol)

Reactant: C[C@@H]1OCC=N[C@H]1O
Product: CC(C=O)OCC=N
Reaction energy: 14 kcal/mol
Barrier: 44 kcal/mol

Reactant: C[C@@H]1OCC=N[C@H]1O
Product: CC1C=NC=CO1.O
Reaction energy: 13 kcal/mol
Barrier: 63 kcal/mol

Reactant: C[C@@H]1OCC=N[C@H]1O
Product: CCOC/C=N\C=O
Reaction energy: 10 kcal/mol
Barrier: 94 kcal/mol

Reactant: CNC[C@@](O)(C=N)[C@](C)(O)Br
Product: Br.C=C(O)C(O)(C=N)CNC
Reaction energy: 21 kcal/mol
Barrier: 38 kcal/mol

Reactant: CNC[C@@](O)(C=N)[C@](C)(O)Br
Product: Br.C=N.CNCC(=O)C(C)=O
Reaction energy: 32 kcal/mol
Barrier: 71 kcal/mol